[R]CNC(=O)CC#N: calculated barriers against R (electronic energies, gas phase; products apart; closed-shell steps only; lowest routes found; machine-learned potential)

R = methyl: CCNC(=O)CC#N → CC#N.CCN=C=O

barrier, reaction energy (kJ/mol)
- trimethylsilyl  340 ± 3  +71 ± 3
- methyl  349 ± 2  +66 ± 2
- H  351 ± 2  +67 ± 2
- 4-pyridyl  356 ± 4  +70 ± 4
- dimethylphosphino  346 ± 3  +71 ± 3
- 4-methylphenyl  351 ± 4  +70 ± 4